Computed reactant, transition state and product (gas phase, electronic energies; ±0.5 kcal/mol)

NC(O)(CO)NS → N.O=C(CO)NS (loss of ammonia)

15
reactant, positions in Å
N -0.1 -1.5 0.2
C 0.2 -0.1 0.4
O 1.1 0.1 1.4
C -1.2 0.6 0.7
O -2.1 0.4 -0.3
N 0.6 0.6 -0.8
S 2.1 -0.0 -1.5
H 0.7 -1.9 -0.3
H -0.9 -1.6 -0.3
H 1.0 -0.6 2.0
H -1.6 0.2 1.7
H -1.0 1.7 0.9
H -1.7 0.7 -1.1
H 0.8 1.6 -0.6
H 1.6 -0.3 -2.7

15
transition state, 39.4 kcal/mol above the reactant
N 0.1 -1.4 0.3
C 0.2 0.1 0.5
O 1.0 0.1 1.5
C -1.2 0.7 0.7
O -2.1 0.4 -0.3
N 0.7 0.7 -0.8
S 2.2 0.0 -1.3
H 0.6 -1.8 -0.4
H -0.9 -1.8 0.3
H 0.7 -1.2 1.3
H -1.6 0.3 1.6
H -1.1 1.8 0.8
H -1.7 0.6 -1.2
H 0.8 1.7 -0.6
H 1.8 -0.3 -2.6

15
product, -8.4 kcal/mol relative to the reactant
N -1.0 -2.0 -0.4
C 0.7 0.9 0.7
O 1.5 0.7 1.6
C -0.8 1.0 1.0
O -1.6 0.8 -0.2
N 1.0 1.1 -0.6
S 2.6 1.3 -1.1
H -0.7 -2.3 -1.4
H -1.6 -2.7 -0.1
H -0.1 -2.1 0.1
H -1.1 0.3 1.7
H -1.0 2.0 1.4
H -1.5 -0.2 -0.4
H 0.3 1.3 -1.2
H 2.9 -0.1 -1.2

Bond lengths, start to saddle to product (Å; atoms in order): N1–C2 1.43, 1.52, 3.52; O3–H10 0.96, 1.38, 3.50; N1–H10 2.26, 1.20, 1.01